Calculated reactions, lowest barriers found (gas phase, electronic energies; relative to separate molecules; products apart, ions in contact)

CC=C=CN=S.Cl[N+]12[C-]3[S+]4[C-]1C342
  C/C=C(\C=N/[S-])C12C3=C(N1Cl)[S+]32   Ea = 5.9 ± 2.2 kcal/mol, ΔE -74.8 ± 2.2 kcal/mol


[O-]C1=C2C[S+]2CC1
  C=C1SCCC1=O   Ea = 4.3 ± 0.5 kcal/mol, ΔE -57.9 ± 0.5 kcal/mol


C=C1C[C@H](C)[C@]1(O)OC
  C=C1CC(C)C1=O.CO   Ea = 42.4 ± 0.4 kcal/mol, ΔE 9.0 ± 0.4 kcal/mol
  C=C(CCC)C(=O)OC   Ea = 73.8 ± 0.4 kcal/mol, ΔE -31.2 ± 0.4 kcal/mol


ClN1N=C2CN21
  Cl/N=N/C1=NC1   Ea = 5.6 ± 0.5 kcal/mol, ΔE -56.0 ± 0.5 kcal/mol
  N#CC/N=N/Cl   Ea = 14.0 ± 0.5 kcal/mol, ΔE -97.5 ± 0.5 kcal/mol


CNC(CCl)C(C)(C)N
  CNC(C)(Cl)C(C)(C)N   Ea = 51.7 ± 0.7 kcal/mol, ΔE -6.1 ± 0.6 kcal/mol
  C=C(NC)C(C)(C)N.Cl   Ea = 60.2 ± 0.6 kcal/mol, ΔE 9.7 ± 0.6 kcal/mol
  C[NH2+]C([CH-]Cl)C(C)(C)N   Ea = 65.7 ± 0.6 kcal/mol, ΔE 54.6 ± 0.6 kcal/mol
  C=C(NC)C(C)(C)[NH3+].[Cl-]   Ea = 67.6 ± 0.6 kcal/mol, ΔE -2.8 ± 0.6 kcal/mol
  C=C(C)C(CCl)NC.N   Ea = 71.4 ± 0.6 kcal/mol, ΔE 16.3 ± 0.6 kcal/mol
  C/N=C/C(C)(C)N.CCl   Ea = 78.2 ± 2.1 kcal/mol, ΔE 15.2 ± 0.6 kcal/mol
  C/N=C\CCl.CC(C)N   Ea = 101.2 ± 0.7 kcal/mol, ΔE 22.9 ± 0.6 kcal/mol


CCS/C(=C/F)CC
  C=C.CCC(=S)CF   Ea = 47.0 ± 0.6 kcal/mol, ΔE 23.5 ± 0.6 kcal/mol
  CCC#CF.CCS   Ea = 92.5 ± 0.6 kcal/mol, ΔE 52.0 ± 0.6 kcal/mol
  CC=C=CF.CCS   Ea = 92.7 ± 0.6 kcal/mol, ΔE 38.8 ± 0.6 kcal/mol
  CCC1(CF)CCS1   Ea = 102.1 ± 0.6 kcal/mol, ΔE -4.3 ± 0.6 kcal/mol


CC1=CC=CCCN1
  CC1=NCCCC=C1   Ea = 43.3 ± 0.6 kcal/mol, ΔE 1.3 ± 0.6 kcal/mol
  C=CC/C=C(/C)N=C   Ea = 62.6 ± 0.6 kcal/mol, ΔE 24.1 ± 0.6 kcal/mol
  C=C/C=C\C=C(\C)N   Ea = 70.2 ± 0.6 kcal/mol, ΔE 9.8 ± 0.6 kcal/mol
  CC(=N)/C=C\C1CC1   Ea = 71.0 ± 2.1 kcal/mol, ΔE 20.5 ± 0.6 kcal/mol
  C=C1C=CCCCN1   Ea = 74.1 ± 0.6 kcal/mol, ΔE 6.7 ± 0.6 kcal/mol
  C[C-]1C=CCCC=[NH+]1   Ea = 86.8 ± 2.2 kcal/mol, ΔE 26.7 ± 0.6 kcal/mol


O[C@]12C[C@H]1CCN2
  CC1CCNC1=O   Ea = 39.9 ± 0.5 kcal/mol, ΔE -42.4 ± 0.5 kcal/mol
  NCCC1CC1=O   Ea = 56.5 ± 0.5 kcal/mol, ΔE 14.1 ± 0.5 kcal/mol
  O=C1CCCCN1   Ea = 57.5 ± 0.5 kcal/mol, ΔE -42.0 ± 0.5 kcal/mol
  C1CC2CC2=N1.O   Ea = 74.1 ± 0.5 kcal/mol, ΔE 44.8 ± 0.5 kcal/mol